Computed reactant, transition state and product (gas phase, no zero-point energy; from a machine-learned potential, ±0.6 kcal/mol)

C=CSCN=C=CC → C=N/C(=C\C)CC=S ([3,3] sigmatropic shift)

Start (Å)
C 1.68 -1.45 0.87
C 1.23 -2.59 0.35
S -0.38 -3.00 -0.21
C -1.28 -1.46 0.02
N -0.98 -0.50 -1.04
C -0.44 0.57 -0.76
C 0.14 1.73 -0.56
C -0.60 3.00 -0.28
H 1.06 -0.57 1.00
H 2.71 -1.38 1.17
H 1.90 -3.44 0.23
H -1.09 -1.07 1.02
H -2.32 -1.75 -0.07
H 1.22 1.74 -0.61
H -0.33 3.41 0.69
H -1.68 2.83 -0.29
H -0.37 3.75 -1.03

Saddle point (Å), 23.2 kcal/mol above the start
C 1.11 -1.03 0.80
C 0.93 -2.23 0.13
S -0.62 -2.89 -0.03
C -1.63 -1.33 0.28
N -1.09 -0.35 -0.57
C 0.03 0.18 -0.24
C 0.68 1.35 -0.35
C -0.04 2.64 -0.59
H 0.53 -0.85 1.70
H 2.10 -0.60 0.81
H 1.68 -2.61 -0.55
H -1.63 -1.13 1.35
H -2.63 -1.64 -0.05
H 1.75 1.37 -0.23
H 0.03 3.31 0.27
H -1.10 2.46 -0.79
H 0.38 3.16 -1.45

Product (Å), -10.9 kcal/mol from the start
C 0.72 -1.06 0.80
C 0.67 -2.22 -0.14
S 0.12 -3.70 0.20
C -2.06 -0.60 0.55
N -1.30 0.31 0.09
C 0.10 0.19 0.21
C 0.87 1.19 -0.24
C 0.37 2.46 -0.86
H 0.27 -1.34 1.75
H 1.78 -0.84 0.98
H 1.06 -2.02 -1.14
H -1.71 -1.51 1.05
H -3.13 -0.47 0.44
H 1.94 1.08 -0.13
H 0.66 3.32 -0.26
H -0.71 2.44 -0.96
H 0.82 2.59 -1.85

Bond lengths, start to saddle to product (Å; atoms in order): S3–C4 1.80, 1.89, 3.80; C1–C6 3.35, 1.93, 1.51


C=CN/N=C(/C)C1CCC1 → C/C=N/N=C(/C)C1CCC1 ([1,3] hydrogen shift)

Start (Å)
C -1.15 -1.52 -3.68
C -1.30 -1.76 -2.38
N -0.67 -1.05 -1.37
N -1.18 -1.18 -0.11
C -0.78 -0.34 0.78
C -1.31 -0.52 2.17
C 0.18 0.77 0.49
C 0.71 1.68 1.62
C 2.07 1.72 0.89
C 1.66 0.43 0.16
H -0.55 -0.70 -4.05
H -1.63 -2.16 -4.40
H -1.90 -2.57 -2.00
H -0.21 -0.18 -1.62
H -0.51 -0.77 2.87
H -1.78 0.39 2.53
H -2.04 -1.32 2.17
H -0.22 1.41 -0.31
H 0.19 2.62 1.81
H 0.79 1.13 2.56
H 2.97 1.71 1.50
H 2.12 2.56 0.20
H 1.95 0.31 -0.88
H 1.97 -0.46 0.72

Saddle point (Å), 58.7 kcal/mol above the start
C -0.96 -0.91 -3.36
C -1.51 -1.60 -2.24
N -0.70 -1.34 -1.23
N -1.18 -1.43 0.07
C -0.73 -0.54 0.88
C -1.15 -0.65 2.31
C 0.17 0.57 0.44
C 0.64 1.66 1.42
C 1.99 1.68 0.67
C 1.67 0.27 0.15
H -1.10 0.17 -3.31
H -1.04 -1.31 -4.36
H -2.37 -2.25 -2.13
H -0.00 -0.74 -2.16
H -0.28 -0.80 2.95
H -1.63 0.27 2.64
H -1.83 -1.48 2.43
H -0.26 1.04 -0.45
H 0.06 2.58 1.48
H 0.77 1.26 2.43
H 2.89 1.82 1.25
H 1.97 2.41 -0.15
H 1.94 0.00 -0.86
H 2.04 -0.50 0.84

Product (Å), -9.0 kcal/mol from the start
C -1.23 -1.01 -3.77
C -1.52 -1.24 -2.33
N -1.00 -0.49 -1.43
N -1.42 -0.89 -0.14
C -0.78 -0.29 0.80
C -1.15 -0.67 2.20
C 0.31 0.71 0.58
C 0.79 1.64 1.72
C 2.23 1.47 1.18
C 1.76 0.17 0.49
H -2.15 -0.81 -4.31
H -0.79 -1.90 -4.21
H -2.18 -2.06 -2.03
H -0.55 -0.17 -3.89
H -0.27 -1.03 2.74
H -1.52 0.19 2.75
H -1.90 -1.45 2.19
H 0.10 1.29 -0.31
H 0.37 2.64 1.76
H 0.70 1.17 2.70
H 3.04 1.41 1.90
H 2.47 2.24 0.44
H 2.14 -0.06 -0.50
H 1.90 -0.69 1.15

Changing bonds at start, saddle and product (Å; atoms numbered as listed): N3–H14 1.01, 1.31, 2.52; C1–H14 2.63, 1.55, 1.09


CCC(CC)(CS)CBr → CCC(Br)(CC)CCS

Start (Å)
C -2.39 0.49 0.65
C -1.11 -0.10 1.23
C 0.15 -0.05 0.34
C -0.09 -0.77 -0.99
C 1.14 -0.95 -1.87
C 0.65 1.40 0.13
S -0.20 2.45 -1.09
C 1.30 -0.70 1.11
Br 1.07 -2.60 1.49
H -2.68 -0.01 -0.27
H -2.31 1.55 0.44
H -3.20 0.35 1.37
H -0.87 0.42 2.16
H -1.28 -1.14 1.49
H -0.52 -1.75 -0.78
H -0.85 -0.21 -1.54
H 0.86 -1.35 -2.84
H 1.65 0.00 -2.05
H 1.85 -1.64 -1.43
H 1.71 1.40 -0.13
H 0.56 1.94 1.07
H 0.35 1.91 -2.18
H 2.24 -0.64 0.56
H 1.43 -0.23 2.09

Saddle point (Å), 60.6 kcal/mol above the start
C -2.34 0.35 0.99
C -1.01 -0.29 1.37
C 0.02 -0.31 0.29
C -0.41 -0.71 -1.08
C 0.70 -1.13 -2.03
C 0.80 1.63 0.26
S 0.53 2.35 -1.34
C 1.36 -0.17 0.62
Br 1.44 -2.85 1.17
H -2.81 -0.18 0.16
H -2.22 1.39 0.70
H -3.02 0.31 1.83
H -0.59 0.17 2.27
H -1.14 -1.35 1.62
H -1.08 -1.55 -0.91
H -1.02 0.09 -1.50
H 0.26 -1.48 -2.97
H 1.36 -0.30 -2.28
H 1.28 -1.94 -1.59
H 1.76 1.94 0.67
H 0.01 1.94 0.94
H 1.78 2.25 -1.78
H 2.13 -0.36 -0.11
H 1.65 -0.06 1.65

Product (Å), -0.2 kcal/mol from the start
C -2.16 0.39 0.87
C -1.04 -0.52 1.38
C 0.14 -0.75 0.42
C -0.34 -1.01 -1.01
C 0.73 -1.32 -2.04
C 0.88 1.78 0.44
S 0.38 2.38 -1.20
C 1.25 0.30 0.57
Br 1.01 -2.43 1.04
H -2.72 -0.10 0.07
H -1.80 1.34 0.48
H -2.85 0.60 1.68
H -0.64 -0.14 2.32
H -1.48 -1.50 1.61
H -1.07 -1.82 -0.97
H -0.88 -0.11 -1.33
H 0.26 -1.54 -3.00
H 1.40 -0.47 -2.19
H 1.33 -2.18 -1.74
H 1.73 2.37 0.77
H 0.05 2.04 1.11
H 1.56 2.20 -1.79
H 2.06 0.07 -0.13
H 1.66 0.18 1.57

Bond lengths, start to saddle to product (Å; atoms in order): C3–C6 1.55, 2.09, 2.63; C8–Br9 1.95, 2.73, 2.79; C3–Br9 2.94, 3.04, 2.00; C6–C8 2.40, 1.92, 1.53